Computed reactions and their energies (gas phase, electronic energies; reactants and products apart; closed-shell steps only; ±0.8 kcal/mol)

reactant: CC(=O)OCF.NO
product: CC(=O)NO.OCF
reaction energy: 0.8 kcal/mol

reactant: CC(=O)OCF.NO
product: CC(O)(NO)OCF
reaction energy: -3.7 kcal/mol

reactant: CC(=O)OCF.NO
product: CC(=O)ON.OCF
reaction energy: 0.3 kcal/mol

* * *

reactant: COC(=O)CCN.NO
product: CO.NCCC(=O)ON
reaction energy: 2.4 kcal/mol

reactant: COC(=O)CCN.NO
product: CCN.COC(=O)ON
reaction energy: -0.4 kcal/mol

* * *

reactant: CC(=O)OC[Si](C)(C)C.NO
product: CC(O)(NO)OC[Si](C)(C)C
reaction energy: 0.2 kcal/mol

reactant: CC(=O)OC[Si](C)(C)C.NO
product: CC(O)(ON)OC[Si](C)(C)C
reaction energy: 0.5 kcal/mol

reactant: CC(=O)OC[Si](C)(C)C.NO
product: CC(=O)NO.C[Si](C)(C)CO
reaction energy: 3.3 kcal/mol

reactant: CC(=O)OC[Si](C)(C)C.NO
product: COC(C)=O.C[Si](C)(C)ON
reaction energy: -26.2 kcal/mol

reactant: CC(=O)OC[Si](C)(C)C.NO
product: CON.C[Si](C)(C)COC=O
reaction energy: 16.3 kcal/mol

* * *

reactant: CC(=O)OCc1ccco1.NO
product: CC(O)(ON)OCc1ccco1
reaction energy: -0.1 kcal/mol

reactant: CC(=O)OCc1ccco1.NO
product: CC(=O)OCC1=CCC(NO)O1
reaction energy: -6.7 kcal/mol

reactant: CC(=O)OCc1ccco1.NO
product: CC(=O)OCC1=CC(NO)CO1
reaction energy: -2.4 kcal/mol

reactant: CC(=O)OCc1ccco1.NO
product: CC(=O)OCC1(NO)CC=CO1
reaction energy: -7.0 kcal/mol

reactant: CC(=O)OCc1ccco1.NO
product: C.NOC(=O)OCc1ccco1
reaction energy: -4.0 kcal/mol

* * *

reactant: COC(=O)C[Si](C)(C)C.c1c[nH]cn1
product: COC(O)(C[Si](C)(C)C)c1c[nH]cn1
reaction energy: 2.0 kcal/mol

* * *

reactant: COC(=O)CCF.c1c[nH]cn1
product: CO[C@](O)(CCF)[C@H]1C=NC=N1
reaction energy: 18.3 kcal/mol

reactant: COC(=O)CCF.c1c[nH]cn1
product: COC(O)(CCF)n1ccnc1
reaction energy: 3.7 kcal/mol

reactant: COC(=O)CCF.c1c[nH]cn1
product: CO.O=C(CCF)n1ccnc1
reaction energy: 9.3 kcal/mol

reactant: COC(=O)CCF.c1c[nH]cn1
product: CO.O=C(CCF)C1N=CC=N1
reaction energy: 31.9 kcal/mol